Computed reactions, easiest found (gas phase, electronic energies; relative to separate molecules; products apart, ions in contact; closed-shell steps only; machine-learned potential)

reactant: NC(=O)[C@@H]1CCC[C@H]1OS(=O)(=O)O
product: NC(=O)[C@@H]1CCC[C@H]1[OH+]S(=O)(=O)[O-]
reaction energy: +14.1 ± 0.9 kcal/mol
barrier: 21.8 ± 0.9 kcal/mol

reactant: NC(=O)[C@@H]1CCC[C@H]1OS(=O)(=O)O
product: N=C(O)[C@@H]1CCC[C@H]1OS(=O)(=O)O
reaction energy: +17.3 ± 0.9 kcal/mol
barrier: 49.8 ± 0.9 kcal/mol

reactant: NC(=O)[C@@H]1CCC[C@H]1OS(=O)(=O)O
product: N.O=C=C1CCCC1OS(=O)(=O)O
reaction energy: +43.9 ± 0.9 kcal/mol
barrier: 78.3 ± 0.9 kcal/mol

reactant: NC(=O)[C@@H]1CCC[C@H]1OS(=O)(=O)O
product: N/C(O)=C/CC/C=C\OS(=O)(=O)O
reaction energy: +38.7 ± 0.9 kcal/mol
barrier: 81.1 ± 0.9 kcal/mol

* * *

reactant: COC1CC1=O.C[BH-]1[NH2+]C1(N)Cl
product: COC1CC1(O)NC1(Cl)[NH2+][BH-]1C
reaction energy: -27.7 ± 0.8 kcal/mol
barrier: 23.9 ± 0.9 kcal/mol

* * *

reactant: CC=C=C1C(C)=NCN=C1C
product: C/C=C\c1c(C)ncnc1C
reaction energy: -34.2 ± 0.8 kcal/mol
barrier: 56.2 ± 0.8 kcal/mol

reactant: CC=C=C1C(C)=NCN=C1C
product: C=C1NCN=C(C)C1=C=CC
reaction energy: +11.4 ± 0.8 kcal/mol
barrier: 69.0 ± 0.8 kcal/mol

reactant: CC=C=C1C(C)=NCN=C1C
product: C=NC(C)=C=C=CC.CC#N
reaction energy: +42.9 ± 0.8 kcal/mol
barrier: 85.8 ± 0.8 kcal/mol

* * *

reactant: NC(=S)SCCl
product: N=C(S)SCCl
reaction energy: +11.8 ± 0.4 kcal/mol
barrier: 40.3 ± 0.4 kcal/mol

reactant: NC(=S)SCCl
product: N=C=S.SCCl
reaction energy: +17.9 ± 0.4 kcal/mol
barrier: 54.2 ± 0.4 kcal/mol

* * *

reactant: C=C(C#N)CCl.Cc1cc(=S)n(Br)s1
product: C[C@@]12N=C=C(CCl)C[C@@H]1C(=S)N(Br)S2
reaction energy: +23.6 ± 1.0 kcal/mol
barrier: 37.3 ± 1.0 kcal/mol

reactant: C=C(C#N)CCl.Cc1cc(=S)n(Br)s1
product: C=C(CCl)C(=N)C1C(=C)SN(Br)C1=S
reaction energy: +5.6 ± 1.0 kcal/mol
barrier: 37.4 ± 1.0 kcal/mol

reactant: C=C(C#N)CCl.Cc1cc(=S)n(Br)s1
product: CC1(C/C(C#N)=C/Cl)CC(=S)N(Br)S1
reaction energy: -14.3 ± 1.0 kcal/mol
barrier: 39.0 ± 1.0 kcal/mol

* * *

reactant: OCC1CCC=C1F
product: C=O.FC1=CCCC1
reaction energy: +20.5 ± 0.6 kcal/mol
barrier: 47.1 ± 0.6 kcal/mol

reactant: OCC1CCC=C1F
product: C=C1CCC=C1F.O
reaction energy: +8.0 ± 0.6 kcal/mol
barrier: 71.2 ± 0.6 kcal/mol

reactant: OCC1CCC=C1F
product: CO.FC1=CCC=C1
reaction energy: +23.4 ± 0.6 kcal/mol
barrier: 77.3 ± 2.1 kcal/mol

reactant: OCC1CCC=C1F
product: O[C@@H]1[C@H]2CCC[C@@]12F
reaction energy: +10.1 ± 0.6 kcal/mol
barrier: 77.4 ± 0.6 kcal/mol

reactant: OCC1CCC=C1F
product: F.OCC1=C=CCC1
reaction energy: +72.1 ± 0.6 kcal/mol
barrier: 112.2 ± 0.6 kcal/mol

* * *

reactant: C#COC/C=N/C=S
product: C=CN(C=S)C=C=O
reaction energy: -40.4 ± 0.6 kcal/mol
barrier: 26.4 ± 0.6 kcal/mol

reactant: C#COC/C=N/C=S
product: C=C=NC=S.C=C=O
reaction energy: -12.4 ± 0.6 kcal/mol
barrier: 48.8 ± 0.6 kcal/mol

reactant: C#COC/C=N/C=S
product: C#CO/C=C/NC=S
reaction energy: -7.5 ± 0.6 kcal/mol
barrier: 66.4 ± 0.6 kcal/mol

* * *

reactant: N/C=C(\Cl)CS
product: N[C@@H]1SC[C@H]1Cl
reaction energy: -1.4 ± 0.4 kcal/mol
barrier: 50.7 ± 0.4 kcal/mol

reactant: N/C=C(\Cl)CS
product: [NH2+]=CC(Cl)C[S-]
reaction energy: +49.0 ± 2.1 kcal/mol
barrier: 53.7 ± 2.1 kcal/mol

reactant: N/C=C(\Cl)CS
product: NCC1(Cl)CS1
reaction energy: +4.3 ± 0.4 kcal/mol
barrier: 61.7 ± 2.0 kcal/mol

reactant: N/C=C(\Cl)CS
product: Cl.N/C=C1/CS1
reaction energy: +25.7 ± 0.4 kcal/mol
barrier: 67.6 ± 0.4 kcal/mol

reactant: N/C=C(\Cl)CS
product: Cl.NC=C=CS
reaction energy: +34.2 ± 0.4 kcal/mol
barrier: 68.6 ± 0.4 kcal/mol

* * *

reactant: CCN(C)C(CO)SC
product: CC/[N+](C)=C\CO.C[S-]
reaction energy: +46.0 ± 0.7 kcal/mol
barrier: 73.3 ± 2.1 kcal/mol

reactant: CCN(C)C(CO)SC
product: C=O.CCN(C)CSC
reaction energy: +21.4 ± 0.6 kcal/mol
barrier: 96.1 ± 0.6 kcal/mol

* * *

reactant: NOCCCCCCl
product: C=CCCCON.Cl
reaction energy: +19.1 ± 0.6 kcal/mol
barrier: 61.1 ± 0.6 kcal/mol

reactant: NOCCCCCCl
product: C=CCCCCl.NO
reaction energy: +15.8 ± 0.6 kcal/mol
barrier: 68.6 ± 0.6 kcal/mol

reactant: NOCCCCCCl
product: [O-][NH2+]CCCCCCl
reaction energy: +15.0 ± 0.6 kcal/mol
barrier: 80.0 ± 0.6 kcal/mol

* * *

reactant: C=CNCCC(C)O
product: C=CC(C)O.CC=N
reaction energy: +17.1 ± 0.6 kcal/mol
barrier: 57.1 ± 0.6 kcal/mol

reactant: C=CNCCC(C)O
product: C/C=N/CCC(C)O
reaction energy: -6.1 ± 0.6 kcal/mol
barrier: 64.3 ± 0.6 kcal/mol

reactant: C=CNCCC(C)O
product: C=CNC/C=C/C.O
reaction energy: +13.8 ± 0.6 kcal/mol
barrier: 72.8 ± 0.6 kcal/mol

reactant: C=CNCCC(C)O
product: C=CCCNC=C.O
reaction energy: +16.2 ± 0.6 kcal/mol
barrier: 73.3 ± 0.6 kcal/mol

reactant: C=CNCCC(C)O
product: C=CNCC.CC=O
reaction energy: +14.0 ± 0.6 kcal/mol
barrier: 90.8 ± 0.6 kcal/mol

reactant: C=CNCCC(C)O
product: C.C=CNCCC=O
reaction energy: +10.9 ± 0.6 kcal/mol
barrier: 91.4 ± 0.6 kcal/mol

* * *

reactant: COC1C2=CNN21.NC1(Br)CNO1
product: CO[C@@H]1N2N[C@@H](Br)[C@]12NCC(N)=O
reaction energy: -128.6 ± 0.9 kcal/mol
barrier: 43.2 ± 2.2 kcal/mol